Loss of methylamine, calculated reaction energy (electronic energies, gas phase; products apart; closed-shell steps only; ±0.6 kcal/mol)

(reaction energy; kcal/mol)
- CNC(O)CC(C)(N)N → CC(N)(N)CC=O.CN: 17
- CNC1(O)CC(=O)C1 → CN.O=C1CC(=O)C1: 14
- CNC(NN)OC → CN.CO/C=N/N: 12
- CC(C)(CN)CC[SiH3] → CC(C)=CC[SiH3].CN: 22
- CC(N)(CN)SCC#N → CC(=N)SCC#N.CN: 17
- N=C(CN)CBr → CN.N#CCBr: 14